Calculated reaction path (gas phase, electronic energies; machine-learned potential, ±0.5 kcal/mol)

CC1=[O+]COC1 → CC1C=[O+]CO1 ([1,2] hydrogen shift)

13
reactant, positions in Å
C -1.68 -0.82 0.35
O -0.61 -1.54 0.82
C 0.54 -1.02 0.20
C 0.16 0.40 -0.04
C 1.02 1.53 -0.39
O -1.09 0.54 0.07
H -2.06 -1.14 -0.62
H -2.45 -0.69 1.11
H 0.77 -1.48 -0.77
H 1.40 -1.13 0.86
H 0.88 2.32 0.35
H 0.69 1.94 -1.35
H 2.06 1.24 -0.44

13
transition state, 28 kcal/mol above the reactant
C -1.71 -0.80 0.35
O -0.58 -1.59 0.82
C 0.50 -0.94 0.49
C 0.20 0.29 -0.10
C 1.06 1.47 -0.40
O -1.13 0.44 -0.10
H -2.16 -1.32 -0.49
H -2.39 -0.62 1.16
H 0.57 -0.70 -0.91
H 1.47 -1.35 0.73
H 0.91 2.19 0.39
H 0.77 1.91 -1.34
H 2.11 1.18 -0.43

13
product, +10 kcal/mol relative to the reactant
C -1.72 -0.73 0.29
O -0.56 -1.41 1.06
C 0.49 -0.93 0.59
C 0.24 0.12 -0.44
C 1.09 1.37 -0.32
O -1.13 0.40 -0.18
H -1.97 -1.48 -0.45
H -2.50 -0.52 1.01
H 0.38 -0.37 -1.42
H 1.44 -1.32 0.95
H 0.98 1.81 0.66
H 0.76 2.08 -1.07
H 2.13 1.13 -0.51

Bond lengths, start to saddle to product (Å; atoms in order): C3–H9 1.10, 1.42, 2.09; C4–H9 2.11, 1.34, 1.10